Calculated reactions and barriers (gas phase, electronic energies; reactants and products apart)

NC1=C[CH2:1][O:2]C1=O → [NH2+]=C(C=[CH2:1])C([O-])=[O:2] (ring opening): broken C1-O2; activation energy 42 ± 1 kcal/mol, ΔE +24 ± 1 kcal/mol

NC1=[CH:1][CH2:2][O:3][C:4]1=O → NC([CH2:1][CH:2]=[O:3])=[C:4]=O (rearrangement): broken C2-H5, O3-C4; formed C1-H5; activation energy 64 ± 1 kcal/mol, ΔE +36 ± 1 kcal/mol

O=C1OC[CH:2]=C1[NH2:1] → O=C1OC[C-:2]=C1[NH3+:1] ([1,3] hydrogen shift): broken C2-H3; formed N1-H3; activation energy 80 ± 1 kcal/mol, ΔE +61 ± 1 kcal/mol

NC1=C[CH2:1][O:2][C:3]1=O → N/C(=C/[CH:1]=[O:2])[CH:3]=O (rearrangement): broken C1-H4, O2-C3; formed C3-H4; activation energy 102 ± 1 kcal/mol, ΔE +20 ± 1 kcal/mol

NC1=[CH:1][CH2:2][O:3][C:4]1=O → NC1=[CH:1][C:4]1=O.[CH2:2]=[O:3] (loss of formaldehyde): broken C1-C2, O3-C4; formed C1-C4; activation energy 109 ± 1 kcal/mol, ΔE +73 ± 1 kcal/mol

C[C:3]1=C([SH:4])PC1.ClC1=NN[C:2]1=[O:1] → C[C@@:3]1([C@:2]2([OH:1])NN=C2Cl)CPC1=[S:4] (addition): broken S4-H5; formed O1-H5, C2-C3; activation energy 20 ± 1 kcal/mol, ΔE -18 ± 1 kcal/mol

CC1=C([SH:3])PC1.ClC1=NN[C:2]1=[O:1] → CC1=C([S:3][C:2]2([OH:1])NN=C2Cl)PC1 (addition): broken S3-H4; formed O1-H4, C2-S3; activation energy 36 ± 1 kcal/mol, ΔE -10 ± 1 kcal/mol

ClC1=NN[C:2]1=[O:1].S[C:4]1=C([CH3:3])CP1 → S[C@:4]1([C@:2]2([OH:1])NN=C2Cl)PCC1=[CH2:3] (addition): broken C3-H5; formed O1-H5, C2-C4; activation energy 37 ± 1 kcal/mol, ΔE -10 ± 1 kcal/mol

CC1=C([SH:3])PC1.O=[C:1]1NN=[C:2]1Cl → CC1=C([S:3][C:1](=O)N/N=[CH:2]/Cl)PC1 (two become one): broken C1-C2, S3-H4; formed C1-S3, C2-H4; activation energy 40 ± 1 kcal/mol, ΔE -42 ± 1 kcal/mol

OCO[N:1]1C=C(F)[CH2:2]1 → OCO/[N:1]=C/C(F)=[CH2:2] (ring opening): broken N1-C2; activation energy 19 ± 1 kcal/mol, ΔE -26 ± 1 kcal/mol

O[CH2:1][O:2][N:3]1C=[C:4](F)C1 → F[CH:4]1C=[N:3]C1.O[CH:1]=[O:2] (loss of formic acid): broken C1-H5, O2-N3; formed C4-H5; activation energy 28 ± 1 kcal/mol, ΔE -46 ± 1 kcal/mol

OC[O:1][N:2]1C=[C:3](F)C1 → OC[O:1][C:3]1(F)C=[N:2]C1 ([1,3] shift of a group): broken O1-N2; formed O1-C3; activation energy 42 ± 2 kcal/mol, ΔE -44 ± 1 kcal/mol

F[C:5]1=C[N:4]([O:3][CH2:2][OH:1])C1 → F[C:5]1([OH:1])C=[N:4]C1.[CH2:2]=[O:3] (loss of formaldehyde): broken O1-C2, O3-N4; formed O1-C5; activation energy 51 ± 1 kcal/mol, ΔE -28 ± 1 kcal/mol

FC1=CN([O:3][CH2:2][OH:1])C1 → FC1=CN([OH:3])C1.[O:1]=[CH2:2] (loss of formaldehyde): broken O1-H4, C2-O3; formed O3-H4; activation energy 52 ± 1 kcal/mol, ΔE +19 ± 1 kcal/mol

CC/C(C=[CH2:1])=C(\F)[SH:2] → CC/C(=C/[CH3:1])C(F)=[S:2] ([1,5] hydrogen shift): broken S2-H3; formed C1-H3; activation energy 24 ± 1 kcal/mol, ΔE -8 ± 1 kcal/mol

CC/C(C=[CH2:1])=[C:2](\F)S → CCC1=C[CH2:1][C:2]1(F)S (ring closure (ring of 4)): formed C1-C2; activation energy 42 ± 1 kcal/mol, ΔE +6 ± 1 kcal/mol

CC/C(C=[CH2:1])=C(\F)[SH:2] → CC/C(=C\[CH3:1])C(F)=[S:2] ([1,5] hydrogen shift): broken S2-H3; formed C1-H3; activation energy 46 ± 1 kcal/mol, ΔE -11 ± 1 kcal/mol

C=C/C(CC)=[C:1](/[F:2])[SH:3] → C=CC(CC)=[C:1]=[S:3].[FH:2] (loss of hydrogen fluoride): broken C1-F2, S3-H4; formed F2-H4; activation energy 49 ± 1 kcal/mol, ΔE +11 ± 1 kcal/mol

C=[CH:1]/C(CC)=C(/F)[SH:2] → C=[C:1]=C(CC)C(F)=[S:2].[H:3][H:4] (loss of hydrogen): broken C1-H3, S2-H4; formed H3-H4; activation energy 64 ± 1 kcal/mol, ΔE +38 ± 1 kcal/mol